Lowest calculated barriers found (electronic energies, gas phase; products apart; closed-shell steps only; from a machine-learned potential)

CCCC(C)(N)C(N)=O

| product | barrier (kcal/mol) | reaction energy (kcal/mol) | kind |
|---|---|---|---|
| CCCC1(C)NC1=O.N | 68.0 ± 0.6 | 48.0 ± 0.6 | loss of ammonia |
| C/C(N)=C(/N)O.C=CC | 69.3 ± 0.6 | 47.7 ± 0.6 | loss of propene |
| CCCC(C)N.N=C=O | 88.9 ± 0.6 | 18.4 ± 0.6 | loss of isocyanic acid |
| C.CCCC(=N)C(N)=O | 103.5 ± 0.6 | 12.7 ± 0.6 | loss of methane |
| CC(=N)C(N)=O.CCC | 104.3 ± 0.6 | 14.8 ± 0.6 |  |


N=C/C=C/C(O)O

| product | barrier (kcal/mol) | reaction energy (kcal/mol) | kind |
|---|---|---|---|
| N=C/C=C/C=O.O | 47.7 ± 0.5 | 8.5 ± 0.5 | loss of water |
| OC(O)C1C=CN1 | 56.2 ± 0.5 | 17.1 ± 0.5 | ring closure (ring of 4) |
| N=CC[C@@H]1O[C@@H]1O | 72.3 ± 0.5 | 14.3 ± 0.5 |  |
| C=CC=N.O=CO | 76.6 ± 2.1 | 1.3 ± 0.5 | loss of formic acid |
| N/C=C/C=C(O)O | 98.7 ± 0.5 | -2.0 ± 0.5 | [1,5] hydrogen shift |
| C#N.C=CC(O)O | 110.2 ± 0.5 | 12.9 ± 0.5 | loss of hydrogen cyanide |


CNC(C)(S)C#CO

| product | barrier (kcal/mol) | reaction energy (kcal/mol) | kind |
|---|---|---|---|
| CNC(C)=C=C=O.S | 27.6 ± 0.6 | -18.1 ± 0.6 | loss of hydrogen sulfide |
| C#CO.CNC(C)=S | 55.6 ± 0.6 | 1.4 ± 0.6 |  |
| CNC(C)(S)C=C=O | 60.7 ± 0.6 | -32.7 ± 0.6 |  |


C=C=CN(SC)C(O)NC

| product | barrier (kcal/mol) | reaction energy (kcal/mol) | kind |
|---|---|---|---|
| C=C/C=N/C(O)NC.C=S | 40.8 ± 0.7 | -1.3 ± 0.7 |  |
| C=C=CN(/C=N/C)SC.O | 49.2 ± 0.7 | 6.5 ± 0.7 | loss of water |
| C=C=CNC(O)NC.C=S | 59.4 ± 0.7 | 18.4 ± 0.7 |  |